Calculated relative energies of isomers, eV (electronic energies, gas phase; best shapes found; machine-learned potential, ±0.014 eV)

C=C1C=C(C)CC1=O < CC(C)=CC=C=C=O < C=C(C)C1CC1=C=O < C[C@@H]1C[C@]12CC2=C=O < CC1(C)C(=O)C2=CC21
0.00, 1.57, 1.94, 2.60, 3.58

CC(Br)(C=O)C(O)(O)F < C[C@@](O)(C=O)[C@@](O)(F)Br < C[C@@]1([C@@](O)(F)Br)O[C@@H]1O
0.00, 0.46, 1.19